Loss of hydrogen chloride: 15 computed examples (gas phase, no zero-point energy; products apart; closed-shell steps only; machine-learned potential, ±0.6 kcal/mol)

(reaction energy, barrier; kcal/mol)
C[C@@H](Cl)C(=N)NC[C@H](C)N | C=CC(=N)NCC(C)N.Cl | 20 | 56
O=C(CCCl)OC(=O)Cc1ccc(C(F)(F)F)cc1 | C=CC(=O)OC(=O)Cc1ccc(C(F)(F)F)cc1.Cl | 20 | 61
C[C@H](Cl)[C@H](N)CCl | C=CC(N)CCl.Cl | 21 | 61
C=C(Cl)C(=N)SC | C#CC(=N)SC.Cl | 33 | 85
CC(Cl)N(C)P | C=CN(C)P.Cl | 19 | 29
N[C@H](O)[C@]1(O)C[C@H]1CCCl | C=C[C@@H]1C[C@@]1(O)[C@H](N)O.Cl | 20 | 62
O=C(CCCl)OC(=O)COC(F)(F)F | C=CC(=O)OC(=O)COC(F)(F)F.Cl | 18 | 62
Cl[C@]1(Br)CC[C@H]2C=C(C2)O1 | BrC1=CCC2C=C(C2)O1.Cl | 12 | 41
CC1=CC(F)(Cl)CC1 | CC1=CCC(F)=C1.Cl | 20 | 38
S=C=CCCl | C=C=C=S.Cl | 28 | 49
C[C@H](Cl)[C@H](N)CCl | CC(Cl)CC=N.Cl | 14 | 64
C#C[C@]1([C@H](C)Cl)OC1=C | C#CC1(C=C)OC1=C.Cl | 19 | 60
CCC(Cl)C1=C(C)CO1 | C/C=C/C1=C(C)CO1.Cl | 15 | 50
C=NC#CC(Cl)P(C)N | CCN=C=C=CP=N.Cl | 25 | 78
C[C@H](N)[C@@](C)(Cl)CC=O | C=C(CC=O)C(C)N.Cl | 19 | 51